Loss of water, calculated reaction energy and barrier (electronic energies, gas phase; products apart; closed-shell steps only; ±0.6 kcal/mol)

(reaction energy, barrier; kcal/mol)
O=C1C/C(=C(\O)S)C1=O>>O.O=C1CC(=C=S)C1=O  18.1  48.7
CS[C@@H]1C[C@H]([SiH3])CN1O>>CSC1=NCC([SiH3])C1.O  -32.6  57.3
N/C=C1\CCP(O)C1S>>N/C=C1\CCP=C1S.O  23.5  59.1
C/N=C(/C)CC(C)(O)OC>>C/N=C(C)\C=C(/C)OC.O  19.4  65.9
N[C@@]1([C@@H](F)NO)CO1>>N=C(F)C1(N)CO1.O  -27.2  66.8
C=C(O)C1CCSC1>>C#CC1CCSC1.O  30.5  83.7